Calculated relative energies of isomers, kcal/mol (gas phase, electronic energies; best shapes found; machine-learned potential, ±0.4 kcal/mol)

| isomer | energy |
|---|---|
| C/[O+]=C(/C)O[SiH3] | 0.0 |
| C/[O+]=C/C[SiH2]O | 1.0 |
| C/[O+]=C(\O)C[SiH3] | 21.3 |
| CO/C([OH2+])=C/[SiH3] | 65.9 |